Calculated barriers (gas phase, no zero-point energy; relative to separate molecules; from a machine-learned potential)

# FC(F)(F)OCS.O=[O+][O-]
1. O=[S+]COC(F)(F)F.[O-]O; barrier 13 ± 1 kcal/mol
2. OOOC(S)OC(F)(F)F; barrier 24 ± 2 kcal/mol  (addition)
3. FC(F)(F)OC=[SH+].[O-]OO; barrier 24 ± 2 kcal/mol  (hydrogen transfer between molecules)